Calculated reactions, lowest barriers found (gas phase, no zero-point energy; relative to the pair in contact; products in contact; machine-learned potential, ±0.9 kcal/mol)

**COCCOS(=O)(=O)OC.[O-]O**
1. C=COC.COS(=O)(=O)[O-].OO; ΔE = -57.1 kcal/mol, Ea = 10.7 kcal/mol